Calculated start, saddle point and product (gas phase, electronic energies; ±3 kJ/mol)

O=C=C=C1N=NCC1F → F.O=C=C=C1C=CN=N1 (loss of hydrogen fluoride)

Start (Å)
O -0.20 3.96 -1.07
C -0.34 2.85 -0.76
C -0.76 1.66 -0.38
C -0.14 0.50 -0.18
N 1.28 0.32 -0.33
N 1.63 -0.81 0.08
C 0.48 -1.60 0.59
C -0.75 -0.81 0.22
F -1.37 -1.38 -0.89
H 0.62 -1.71 1.67
H 0.50 -2.59 0.13
H -1.50 -0.71 1.00

Saddle point (Å), 254 kJ/mol above the start
O -0.23 3.83 -1.42
C -0.34 2.78 -0.96
C -0.76 1.65 -0.40
C -0.09 0.54 -0.08
N 1.33 0.36 -0.21
N 1.67 -0.73 0.33
C 0.52 -1.46 0.82
C -0.62 -0.66 0.58
F -1.06 -1.70 -0.94
H 0.66 -2.17 1.61
H -0.04 -2.02 -0.25
H -1.61 -0.74 1.00

Product (Å), 22 kJ/mol from the start
O -0.14 3.87 -1.44
C -0.26 2.85 -0.92
C -0.69 1.76 -0.29
C -0.03 0.68 0.14
N 1.40 0.51 -0.03
N 1.74 -0.59 0.48
C 0.57 -1.25 1.03
C -0.52 -0.49 0.83
F -1.09 -2.65 -1.51
H 0.70 -2.20 1.52
H -0.70 -2.13 -0.86
H -1.54 -0.67 1.13

Bond lengths, start to saddle to product (Å; atoms in order): C7–H11 1.09, 1.33, 2.44; C8–F9 1.39, 1.89, 3.24; F9–H11 2.45, 1.27, 0.92


S=C=C=C1N=CCCS1 → C=CN=C=C=C=S.C=S (retro-[4+2] cycloaddition)

Start (Å)
S 3.91 3.06 1.43
C 2.68 2.10 1.19
C 1.71 1.31 1.02
C 0.61 0.62 0.69
N 0.41 -0.67 1.19
C -0.22 -1.53 0.48
C -0.81 -1.25 -0.87
C -1.63 0.03 -0.79
S -0.58 1.42 -0.31
H -0.34 -2.51 0.92
H -1.44 -2.09 -1.17
H -0.02 -1.14 -1.61
H -2.45 -0.08 -0.07
H -2.05 0.29 -1.76

Saddle point (Å), 213 kJ/mol above the start
S 3.89 3.15 0.52
C 2.86 2.00 0.73
C 2.05 1.03 0.91
C 1.06 0.22 0.97
N 0.42 -0.81 1.27
C -0.41 -1.58 0.57
C -0.64 -1.40 -0.77
C -1.81 0.35 -0.63
S -0.94 1.57 0.11
H -1.01 -2.27 1.16
H -1.31 -2.07 -1.29
H 0.10 -0.89 -1.36
H -2.67 -0.08 -0.13
H -1.85 0.32 -1.71

Product (Å), 157 kJ/mol from the start
S 3.67 3.17 0.89
C 2.74 1.91 0.97
C 2.00 0.89 1.03
C 1.17 -0.09 1.02
N 0.40 -1.01 1.14
C -0.36 -1.90 0.39
C -0.40 -1.89 -0.95
C -2.00 1.13 -0.57
S -1.00 2.31 -0.12
H -0.92 -2.60 0.98
H -1.01 -2.62 -1.46
H 0.17 -1.19 -1.53
H -2.60 0.58 0.15
H -2.12 0.85 -1.61

Changing bonds at start, saddle and product (Å; atoms numbered as listed): C4–S9 1.75, 2.55, 3.43; C7–C8 1.52, 2.11, 3.45


CN1C(O)=C1C(=O)F → C/N=C(\O)C(F)=C=O

Start (Å)
C -1.31 -0.18 1.05
N -0.22 0.60 0.46
C 0.01 0.42 -0.91
O -0.48 0.88 -2.03
C 0.88 -0.28 -0.25
C 2.22 -0.65 0.09
O 2.71 -0.70 1.17
F 2.91 -0.98 -1.02
H -1.43 -1.15 0.55
H -2.24 0.39 0.99
H -1.08 -0.35 2.10
H -1.24 1.44 -1.82

Saddle point (Å), 83 kJ/mol above the start
C -1.60 0.28 0.92
N -0.21 -0.08 0.71
C 0.20 -0.20 -0.49
O -0.44 0.12 -1.63
C 1.39 -0.99 -0.67
C 2.48 -0.73 0.15
O 3.22 -0.86 1.02
F 2.82 0.12 -1.14
H -2.28 -0.31 0.30
H -1.75 1.34 0.70
H -1.86 0.12 1.96
H -1.23 0.63 -1.42

Product (Å), -123 kJ/mol from the start
C -1.53 0.38 0.95
N -0.16 -0.05 0.75
C 0.30 -0.06 -0.43
O -0.33 0.28 -1.58
C 1.67 -0.50 -0.66
C 2.42 -0.92 0.35
O 3.09 -1.28 1.22
F 2.19 -0.48 -1.90
H -2.24 -0.21 0.37
H -1.66 1.44 0.68
H -1.79 0.27 2.00
H -1.22 0.56 -1.36

Changing bonds at start, saddle and product (Å; atoms numbered as listed): N2–C5 1.57, 2.30, 2.35; C6–F8 1.35, 1.58, 2.30; C5–F8 2.28, 1.87, 1.35